Computed reactions, easiest found (electronic energies, gas phase; products apart, ions in contact; closed-shell steps only)

reactant: CP(C)CCC[Si](C)(C)C
product: C.C=[Si](C)CCCP(C)C
reaction energy: +52 ± 1 kcal/mol
barrier: 94 ± 1 kcal/mol

reactant: CP(C)CCC[Si](C)(C)C
product: CC[Si](C)(C)CCP(C)C
reaction energy: +2 ± 1 kcal/mol
barrier: 122 ± 2 kcal/mol


reactant: CCCOc1ccccc1
product: C=CC.O=C1C=CC=CC1
reaction energy: +34 ± 1 kcal/mol
barrier: 60 ± 1 kcal/mol

reactant: CCCOc1ccccc1
product: C=CC.Oc1ccccc1
reaction energy: +15 ± 1 kcal/mol
barrier: 71 ± 1 kcal/mol

reactant: CCCOc1ccccc1
product: C=C.COc1ccccc1
reaction energy: +29 ± 1 kcal/mol
barrier: 90 ± 2 kcal/mol

reactant: CCCOc1ccccc1
product: CCC1OC12C=CCC=C2
reaction energy: +34 ± 1 kcal/mol
barrier: 91 ± 1 kcal/mol

reactant: CCCOc1ccccc1
product: CCC=O.c1ccccc1
reaction energy: +7 ± 1 kcal/mol
barrier: 104 ± 1 kcal/mol

reactant: CCCOc1ccccc1
product: CCCOC1=CC=C=CC1
reaction energy: +76 ± 1 kcal/mol
barrier: 112 ± 1 kcal/mol

reactant: CCCOc1ccccc1
product: CCCOC1=C=CC=CC1
reaction energy: +71 ± 1 kcal/mol
barrier: 112 ± 1 kcal/mol


reactant: COP(=O)(OC)OCCCS
product: C=CCS.COP(=O)(O)OC
reaction energy: +14 ± 1 kcal/mol
barrier: 46 ± 1 kcal/mol

reactant: COP(=O)(OC)OCCCS
product: C=CCOP(=O)(OC)OC.S
reaction energy: +22 ± 1 kcal/mol
barrier: 72 ± 1 kcal/mol

reactant: COP(=O)(OC)OCCCS
product: CO[P+]1(OC)OCCCO1.[SH-]
reaction energy: +58 ± 1 kcal/mol
barrier: 84 ± 1 kcal/mol

reactant: COP(=O)(OC)OCCCS
product: C=S.CCOP(=O)(OC)OC
reaction energy: +26 ± 1 kcal/mol
barrier: 91 ± 2 kcal/mol


reactant: C=C(C)CCCCCO
product: C=C(C)C.C=CCCO
reaction energy: +21 ± 1 kcal/mol
barrier: 60 ± 1 kcal/mol

reactant: C=C(C)CCCCCO
product: C=CCCCC(=C)C.O
reaction energy: +12 ± 1 kcal/mol
barrier: 72 ± 1 kcal/mol

reactant: C=C(C)CCCCCO
product: C=C(C)CCCC.C=O
reaction energy: +18 ± 1 kcal/mol
barrier: 92 ± 1 kcal/mol

reactant: C=C(C)CCCCCO
product: C[C@@H]1CCC[C@@H](CO)C1
reaction energy: -20 ± 1 kcal/mol
barrier: 106 ± 1 kcal/mol


reactant: FCCCCc1cccs1
product: C=CCCc1cccs1.F
reaction energy: +13 ± 1 kcal/mol
barrier: 63 ± 1 kcal/mol

reactant: FCCCCc1cccs1
product: FCC[C@@H]1C[C@@]12C=CCS2
reaction energy: +27 ± 1 kcal/mol
barrier: 88 ± 1 kcal/mol

reactant: FCCCCc1cccs1
product: FCCCC=C=C/C=C\S
reaction energy: +49 ± 1 kcal/mol
barrier: 96 ± 1 kcal/mol

reactant: FCCCCc1cccs1
product: F[C@@H]1CCC[C@H]2C=C[C@H]1S2
reaction energy: +73 ± 1 kcal/mol
barrier: 96 ± 1 kcal/mol

reactant: FCCCCc1cccs1
product: F[C@@H]1CCC[C@@H]2C=C[C@@H]1S2
reaction energy: +72 ± 1 kcal/mol
barrier: 97 ± 1 kcal/mol

reactant: FCCCCc1cccs1
product: C=C=CC(=S)CCCCF
reaction energy: +44 ± 1 kcal/mol
barrier: 106 ± 1 kcal/mol


reactant: Cc1ccc(CCCC(N)=O)cc1
product: CC1=C[C@@H]2C(=CCC[C@@]2(N)O)C=C1
reaction energy: +33 ± 1 kcal/mol
barrier: 95 ± 2 kcal/mol


reactant: CC(=O)CCCC(F)(F)F
product: C=C(O)CCCC(F)(F)F
reaction energy: +12 ± 1 kcal/mol
barrier: 69 ± 1 kcal/mol

reactant: CC(=O)CCCC(F)(F)F
product: C/C(O)=C/CCC(F)(F)F
reaction energy: +11 ± 1 kcal/mol
barrier: 73 ± 1 kcal/mol

reactant: CC(=O)CCCC(F)(F)F
product: CC(=O)CCC=C(F)F.F
reaction energy: +32 ± 1 kcal/mol
barrier: 76 ± 1 kcal/mol

reactant: CC(=O)CCCC(F)(F)F
product: C.O=C=CCCC(F)(F)F
reaction energy: +28 ± 1 kcal/mol
barrier: 90 ± 1 kcal/mol


reactant: C=CCCCON=O
product: C=CCCC=O.N=O
reaction energy: +12 ± 2 kcal/mol
barrier: 42 ± 1 kcal/mol

reactant: C=CCCCON=O
product: O=NC1CCCOC1
reaction energy: -17 ± 1 kcal/mol
barrier: 50 ± 1 kcal/mol

reactant: C=CCCCON=O
product: O=N/C=C\CCCO
reaction energy: -6 ± 1 kcal/mol
barrier: 57 ± 1 kcal/mol

reactant: C=CCCCON=O
product: C=C(CCCO)N=O
reaction energy: -8 ± 1 kcal/mol
barrier: 58 ± 1 kcal/mol

reactant: C=CCCCON=O
product: C=CCC=C.O=NO
reaction energy: +17 ± 1 kcal/mol
barrier: 60 ± 1 kcal/mol


reactant: COC(=O)CCCC(C)(C)C
product: CC(C)(C)CCC=C=O.CO
reaction energy: +43 ± 1 kcal/mol
barrier: 80 ± 1 kcal/mol


reactant: CCCCCN=[N+]=[N-]
product: CCCCC=N.N#N
reaction energy: -51 ± 1 kcal/mol
barrier: 42 ± 2 kcal/mol

reactant: CCCCCN=[N+]=[N-]
product: CCCC1CN1.N#N
reaction energy: -36 ± 1 kcal/mol
barrier: 43 ± 2 kcal/mol

reactant: CCCCCN=[N+]=[N-]
product: C=NCCCC.N#N
reaction energy: -44 ± 1 kcal/mol
barrier: 44 ± 2 kcal/mol

reactant: CCCCCN=[N+]=[N-]
product: C=CCCC.[N-]=[N+]=N
reaction energy: +19 ± 1 kcal/mol
barrier: 45 ± 1 kcal/mol

reactant: CCCCCN=[N+]=[N-]
product: CCCC/C=N\N=N
reaction energy: +12 ± 1 kcal/mol
barrier: 62 ± 1 kcal/mol

reactant: CCCCCN=[N+]=[N-]
product: C=N/N=N\CCCC
reaction energy: +20 ± 1 kcal/mol
barrier: 78 ± 1 kcal/mol

reactant: CCCCCN=[N+]=[N-]
product: CCCC/C=N/[NH+]=[N-]
reaction energy: +31 ± 1 kcal/mol
barrier: 93 ± 1 kcal/mol


reactant: COCCCSC
product: C=CCSC.CO
reaction energy: +16 ± 1 kcal/mol
barrier: 71 ± 1 kcal/mol

reactant: COCCCSC
product: C=CCOC.CS
reaction energy: +24 ± 1 kcal/mol
barrier: 77 ± 2 kcal/mol

reactant: COCCCSC
product: C.CSCCC=O
reaction energy: -1 ± 1 kcal/mol
barrier: 90 ± 2 kcal/mol

reactant: COCCCSC
product: CSC(C)CCO
reaction energy: -12 ± 1 kcal/mol
barrier: 104 ± 2 kcal/mol


reactant: O=CCCCC1CO1
product: C1C[C@@H]2CO[C@H](C1)O2
reaction energy: -28 ± 1 kcal/mol
barrier: 60 ± 1 kcal/mol

reactant: O=CCCCC1CO1
product: C=CC1CO1.C=CO
reaction energy: +33 ± 1 kcal/mol
barrier: 61 ± 1 kcal/mol

reactant: O=CCCCC1CO1
product: CC(=O)CCCC=O
reaction energy: -30 ± 1 kcal/mol
barrier: 62 ± 2 kcal/mol

reactant: O=CCCCC1CO1
product: O=CCCCCC=O
reaction energy: -21 ± 1 kcal/mol
barrier: 62 ± 2 kcal/mol

reactant: O=CCCCC1CO1
product: O=CCC/C=C/CO
reaction energy: -9 ± 1 kcal/mol
barrier: 64 ± 1 kcal/mol

reactant: O=CCCCC1CO1
product: O=CCC/C=C\CO
reaction energy: -9 ± 1 kcal/mol
barrier: 65 ± 1 kcal/mol

reactant: O=CCCCC1CO1
product: O=C1CCCCCO1
reaction energy: -40 ± 1 kcal/mol
barrier: 67 ± 1 kcal/mol

reactant: O=CCCCC1CO1
product: O/C=C/CCC1CO1
reaction energy: +9 ± 1 kcal/mol
barrier: 71 ± 1 kcal/mol

reactant: O=CCCCC1CO1
product: O=C[C@@H]1CC[C@H]1CO
reaction energy: -8 ± 1 kcal/mol
barrier: 75 ± 2 kcal/mol

reactant: O=CCCCC1CO1
product: C=CCC1CO1.C=O
reaction energy: +32 ± 1 kcal/mol
barrier: 81 ± 1 kcal/mol